Calculated reaction path (electronic energies, gas phase; machine-learned potential, ±0.6 kcal/mol)

COC(=O)C#CN(C)C → C=O.CN(C)C=C=C=O (loss of formaldehyde)

Start (Å)
C -0.80 -2.74 -1.01
O 0.18 -2.55 -2.02
C 0.93 -1.42 -1.99
O 1.76 -1.23 -2.84
C 0.67 -0.51 -0.92
C 0.50 0.30 -0.03
N 0.36 1.18 0.96
C 0.88 2.52 0.72
C -0.87 1.12 1.74
H -0.33 -2.80 -0.02
H -1.28 -3.68 -1.25
H -1.53 -1.94 -1.01
H 1.83 2.45 0.20
H 1.03 3.01 1.68
H 0.18 3.13 0.13
H -1.70 1.61 1.22
H -1.12 0.07 1.91
H -0.71 1.60 2.69

Saddle point (Å), 47.9 kcal/mol above the start
C -0.34 -2.36 -0.58
O 0.40 -2.36 -1.65
C 1.40 -1.03 -2.14
O 2.04 -1.37 -3.05
C 1.10 0.04 -1.32
C 0.34 0.06 -0.28
N 0.02 0.88 0.73
C 0.53 2.24 0.68
C -1.23 0.70 1.44
H 0.04 -2.89 0.29
H -1.42 -2.41 -0.74
H -0.25 -1.09 -0.13
H 1.55 2.22 0.31
H 0.51 2.67 1.68
H -0.07 2.87 0.01
H -2.06 1.23 0.95
H -1.47 -0.36 1.49
H -1.13 1.09 2.46

Product (Å), 7.7 kcal/mol from the start
C -1.36 -3.62 0.09
O -1.49 -2.44 0.32
C 2.30 -0.48 -2.02
O 2.99 -1.08 -2.77
C 1.66 0.33 -1.26
C 0.60 0.21 -0.42
N 0.07 1.21 0.30
C 0.61 2.56 0.23
C -1.06 1.00 1.16
H -0.38 -4.11 0.17
H -2.21 -4.24 -0.21
H 0.09 -0.73 -0.25
H 1.46 2.55 -0.43
H 0.91 2.88 1.23
H -0.15 3.24 -0.15
H -1.89 1.64 0.86
H -1.37 -0.04 1.10
H -0.80 1.23 2.20

Changing bonds at start, saddle and product (Å; atoms numbered as listed): C1–H12 1.09, 1.36, 3.25; O2–C3 1.35, 1.73, 4.87; C6–H12 3.18, 1.30, 1.09


C#CSSC(N)=O → NC(=S)OC=C=S ([3,3] sigmatropic shift)

Start (Å)
C 0.81 -1.19 -2.79
C 1.02 -1.31 -1.61
S 1.32 -1.59 0.03
S 1.17 0.28 0.83
C -0.62 0.37 1.12
N -0.95 1.53 1.74
O -1.40 -0.47 0.76
H 0.61 -1.08 -3.83
H -0.24 2.08 2.19
H -1.90 1.63 2.05

Saddle point (Å), 33.2 kcal/mol above the start
C 0.06 -1.08 -1.53
C -0.80 -0.25 -2.00
S -1.37 1.20 -1.59
S 0.16 1.88 -0.02
C 0.33 0.29 0.65
N 0.05 0.12 1.95
O 0.72 -0.72 0.00
H 0.51 -2.03 -1.69
H -0.25 0.91 2.49
H 0.17 -0.78 2.37

Product (Å), 8.7 kcal/mol from the start
C -0.12 -0.77 -1.29
C -1.05 -0.02 -1.85
S -2.12 0.81 -2.59
S 0.36 1.83 0.19
C 0.32 0.31 0.79
N 0.48 -0.03 2.08
O 0.12 -0.83 0.08
H 0.49 -1.45 -1.87
H 0.65 0.70 2.74
H 0.44 -0.99 2.36

Changing bonds at start, saddle and product (Å; atoms numbered as listed): S3–S4 2.03, 2.29, 3.87; C1–O7 4.24, 1.71, 1.39


CCCCN(C)SC → C=S.CCCCNC

Start (Å)
C 0.06 2.38 -2.41
C 0.57 1.01 -2.00
C 0.11 0.61 -0.61
C 0.61 -0.76 -0.21
N 0.23 -1.13 1.16
C 0.97 -2.30 1.62
S -1.46 -1.32 1.37
C -1.82 0.11 2.39
H -1.03 2.40 -2.42
H 0.40 3.14 -1.71
H 0.41 2.66 -3.41
H 0.23 0.26 -2.72
H 1.66 0.99 -2.04
H -0.98 0.63 -0.56
H 0.47 1.35 0.12
H 1.70 -0.77 -0.24
H 0.26 -1.51 -0.93
H 0.69 -2.52 2.65
H 2.03 -2.09 1.58
H 0.77 -3.19 1.02
H -1.57 1.03 1.86
H -2.89 0.08 2.59
H -1.27 0.06 3.32

Saddle point (Å), 50.5 kcal/mol above the start
C 0.22 2.48 -2.35
C 0.71 1.11 -1.91
C 0.10 0.68 -0.59
C 0.61 -0.68 -0.16
N -0.00 -1.15 1.10
C 0.70 -2.29 1.69
S -1.84 -1.35 1.08
C -1.91 -0.07 2.27
H -0.87 2.48 -2.46
H 0.47 3.24 -1.61
H 0.65 2.78 -3.30
H 0.47 0.37 -2.68
H 1.80 1.12 -1.82
H -0.99 0.64 -0.68
H 0.33 1.41 0.19
H 1.69 -0.65 0.00
H 0.42 -1.43 -0.93
H 0.24 -2.53 2.64
H 1.75 -2.03 1.84
H 0.64 -3.16 1.03
H -2.37 0.84 1.90
H -2.27 -0.39 3.23
H -0.37 -0.31 1.90

Product (Å), 16.0 kcal/mol from the start
C 0.39 2.67 -2.06
C 0.79 1.23 -1.75
C 0.52 0.84 -0.31
C 0.89 -0.60 -0.01
N 0.60 -0.93 1.37
C 1.00 -2.29 1.71
S -2.36 -1.54 0.99
C -3.62 -0.63 1.41
H -0.68 2.81 -1.89
H 0.92 3.37 -1.41
H 0.61 2.94 -3.09
H 0.25 0.55 -2.42
H 1.86 1.10 -1.97
H -0.54 0.99 -0.08
H 1.08 1.51 0.36
H 1.94 -0.77 -0.27
H 0.29 -1.26 -0.64
H 0.83 -2.47 2.77
H 2.05 -2.51 1.47
H 0.38 -2.99 1.15
H -4.00 0.15 0.76
H -4.13 -0.76 2.36
H 1.08 -0.28 1.98

Changing bonds at start, saddle and product (Å; atoms numbered as listed): N5–S7 1.71, 1.85, 3.04; C8–H23 1.09, 1.59, 4.75; N5–H23 2.89, 1.22, 1.01